Computed barriers and reaction energies (electronic energies, gas phase; reactants and products apart; closed-shell steps only; ±0.6 kcal/mol)

reactant: CO/C(=C(\P)[CH:2](C)[CH2:1]C)[CH3:3]
product: COC(/C(P)=[CH:2]/C)=[CH2:3].C[CH3:1]
bonds: broken C1–C2, C3–H4; formed C1–H4
barrier: 76.5 kcal/mol
reaction energy: 18.4 kcal/mol

reactant: C[C@H](N)[C@@:1](C)([Cl:2])[NH:3]O
product: CC(N)/[C:1](C)=[N:3]/O.[ClH:2]
bonds: broken C1–Cl2, N3–H4; formed Cl2–H4
barrier: 22.7 kcal/mol
reaction energy: 7.2 kcal/mol

reactant: C[C@@H](N)[C@@:1](Cl)([CH3:2])[NH:3][OH:4]
product: C[C@@H](N)[C@@:1](Cl)([NH:3][CH3:2])[OH:4]
bonds: broken C1–C2, N3–O4; formed C1–O4, C2–N3
barrier: 90.2 kcal/mol
reaction energy: -28.9 kcal/mol

reactant: C[C@@H]1C[C@H]2CC(=[CH2:1])[C@:2]21[CH2:3]C=[O:4]
product: C[C@@H]1C[C@H]2CC([CH2:1][O:4]C=[CH2:3])=[C:2]21
bonds: broken C2–C3; formed C1–O4
barrier: 67.8 kcal/mol
reaction energy: 43.5 kcal/mol

reactant: C[C@@H]1C[C@H]2C[C:2](=[CH2:1])[C@:3]21CC=O
product: C[C@@H]1C[C@@H](C[C:2]#[CH:1])[C@@H:3]1CC=O
bonds: broken C1–H4, C2–C3; formed C3–H4
barrier: 106.5 kcal/mol
reaction energy: 7.6 kcal/mol

reactant: Br/[CH:2]=C/[OH:1].OC1N[C:4]1=[O:3]
product: O[C@@H]1N[C@@:4]1([C@@H:2](Br)C=[O:1])[OH:3]
bonds: broken O1–H5; formed C2–C4, H5–O3
barrier: 13.1 kcal/mol
reaction energy: -30.6 kcal/mol